Calculated reaction energies (gas phase, electronic energies; reactants and products apart; closed-shell steps only; machine-learned potential, ±4 kJ/mol)

# COCC(C)O.NOC(F)SBr

| product | reaction energy (kJ/mol) | kind |
|---|---|---|
| COC[C@@](C)(O)O[C@H](F)SBr.N | -183 |  |
| COC[C@@H](C)[C@](F)(ON)SBr.O | -44 |  |

# C=C/N=C(\C)Cl.O=C(S)C(O)F

| product | reaction energy (kJ/mol) | kind |
|---|---|---|
| C=CN[C@@](C)(Cl)O[C@H](F)C(=O)S | -51 | addition |
| C/C(Cl)=N\CCOC(=S)C(O)F | -51 | addition |

# NCC1=CNCO1

| product | reaction energy (kJ/mol) | kind |
|---|---|---|
| NCC1[CH-][NH+]=CO1 | 144 | hydrogen shift |
| N/C=C1/C=NCO1.[H][H] | 70 | loss of hydrogen |